Loss of ammonia: 12 computed examples (gas phase, electronic energies; products apart; closed-shell steps only; ±0.6 kcal/mol)

(reaction energy; kcal/mol)
C/C(NO)=C(\C)SN>>CC(=S)/C(C)=N/O.N  -8.6
CCC/C(C)=C/CN>>C=C/C(C)=C/CC.N  +9.9
CC(N)(O)P1COCN1>>CC(=O)P1COCN1.N  +6.7
NB1O[C@H]1[C@@H](N)O>>N.NB1OC1C=O  +10.8
C[C@H](N)[C@H](C)CCl>>C/C=C(\C)CCl.N  +13.9
C[C@H]1[C@@H](F)[C@]1(C)N>>CC1=C(C)C1F.N  +26.4
C/C=C(\CO)C(C)N>>C=C/C(=C/C)CO.N  +15.3
C[C@H]1[C@@H](F)[C@]1(C)N>>C=C1[C@H](F)[C@@H]1C.N  +29.4
CC(C)(Cl)OC(N)(N)O>>CC(C)(Cl)OC(=N)O.N  +7.6
NC1=NCNNC1N>>N.NC1=NCNN=C1  +5.8
BO/C(C)=C(\C)C(C)CCN>>BO/C(C)=C(\C)C(C)C=C.N  +13.9
C[C@H](N)[C@H](C)CCl>>C=CC(C)CCl.N  +16.8